Hydrogen shift: 6 computed examples (gas phase, no zero-point energy; closed-shell steps only; from a machine-learned potential, ±2 kJ/mol)

(barrier, reaction energy; kJ/mol)
C=C1CN(N)CN1 → C=C1C[NH+](N)C[N-]1: 262, 157
CC1=C(N)N[Si@@H](S)[C@@]1(C)N → C[C@H]1[C-](N)[NH+]=[Si](S)[C@@]1(C)N: 196, 64
CC1CN=NNC1 → CC1C=[NH+]N[N-]C1: 331, 203
CC1=CO[C@@H]2[SiH2][C@]12C → C[C@H]1C=[O+][C@@H]2[SiH-][C@@]21C: 223, 176
NN1C=CC(=O)C1 → N[N+]1=CCC([O-])=C1: 250, 98
CC1=C(O)SCS1 → CC1S[CH-][S+]=C1O: 276, 162